Lowest calculated barriers found (electronic energies, gas phase; relative to separate molecules; products apart, ions in contact; closed-shell steps only; from a machine-learned potential)

**C=C1C(=O)CCCC1C**

| product | reaction energy (kcal/mol) | barrier (kcal/mol) | kind |
|---|---|---|---|
| C=C1C(O)=CCCC1C | 7 ± 1 | 68 ± 1 | [1,3] hydrogen shift |
| C=C=C(O)CCCC=C | 48 ± 1 | 75 ± 1 |  |
| C=CC(C)C(=C)C(=C)O | 31 ± 1 | 79 ± 1 |  |
| C[C@@H]1CC[C@H]2C(=O)[C@@]12C | 24 ± 1 | 83 ± 2 |  |
| C=CCC(C)C(=C)C=O | 23 ± 1 | 84 ± 1 |  |
| C[C@@H]1[C@H]2CCC(=O)[C@@]12C | 4 ± 1 | 89 ± 2 |  |
| C=C1[C@@H](C)C[C@H]2C[C@@]12O | 24 ± 1 | 101 ± 2 |  |

**C/C=C(\C)C(CC)NOC**

| product | reaction energy (kcal/mol) | barrier (kcal/mol) | kind |
|---|---|---|---|
| C/C=C(\C)C(=N)CC.CO | -24 ± 1 | 60 ± 1 | loss of methanol |

**C/C=C(\CC)N1CC1C**

| product | reaction energy (kcal/mol) | barrier (kcal/mol) | kind |
|---|---|---|---|
| C=CCN=C(CC)CC | -11 ± 1 | 36 ± 1 |  |
| C=C(C)N=C(CC)CC | -19 ± 1 | 50 ± 2 |  |

**C=NC(=S)C(=C)ON**

| product | reaction energy (kcal/mol) | barrier (kcal/mol) | kind |
|---|---|---|---|
| C=NC(=[SH+])C(=C)O[NH-] | 45 ± 2 | 53 ± 2 | [1,5] hydrogen shift |
| C=C=C(S)N=C.N=O | 48 ± 2 | 58 ± 1 |  |

**NCCC(=S)N=C=S**

| product | reaction energy (kcal/mol) | barrier (kcal/mol) | kind |
|---|---|---|---|
| NCCC1=NC(=S)S1 | 14 ± 1 | 20 ± 1 | ring closure (ring of 4) |
| C=C(S)N=C=S.C=N | 29 ± 1 | 37 ± 1 |  |
| N#CS.NCC=C=S | 36 ± 1 | 50 ± 1 |  |
| NCC1S/C1=N/C=S | 25 ± 1 | 59 ± 1 |  |
| NC/C=C(\S)N=C=S | 7 ± 1 | 63 ± 1 | [1,3] hydrogen shift |

**SN1CC1(S)Cl**

| product | reaction energy (kcal/mol) | barrier (kcal/mol) | kind |
|---|---|---|---|
| S=C(Cl)CNS | -18 ± 1 | 31 ± 1 |  |
| Cl.S=C1CN1S | 13 ± 1 | 38 ± 1 | loss of hydrogen chloride |
| [CH2-]/[N+](S)=C(\S)Cl | 24 ± 1 | 39 ± 1 | ring opening |
| S/N=C(/S)CCl | -24 ± 1 | 40 ± 2 |  |
| SC1=NC1.SCl | 16 ± 1 | 59 ± 1 |  |
| [S-]NCC(=[SH+])Cl | 8 ± 1 | 61 ± 1 |  |

**O[C@@]1(NCl)OO[C@@H]2C=C1CC2**

| product | reaction energy (kcal/mol) | barrier (kcal/mol) | kind |
|---|---|---|---|
| N=C(O)C1=CC([O+]=O)CC1.[Cl-] | -14 ± 2 | 22 ± 1 | loss of chloride |
| N=C(O)OOC1C=C(Cl)CC1 | -72 ± 1 | 59 ± 2 |  |
| O[C@@]12OO[C@H]3CC[C@@]1(C3)N2Cl | -15 ± 1 | 62 ± 2 |  |

**C=C(C(=N)CC)C(C)C**

| product | reaction energy (kcal/mol) | barrier (kcal/mol) | kind |
|---|---|---|---|
| CC(C)C1(C)CCC1=N | 4 ± 1 | 68 ± 2 |  |
| C=C(/C(N)=C\C)C(C)C | 4 ± 1 | 69 ± 1 | [1,3] hydrogen shift |
| CC(C)[C@@]1(C)C(=N)[C@H]1C | 24 ± 1 | 73 ± 1 |  |
| C=C(/N=C/CC)C(C)C | 4 ± 1 | 100 ± 2 |  |
| CC(C)C1CCCC1=N | -14 ± 1 | 102 ± 1 |  |

**C=C1ONC1=O.CC1=CC(=S)N1**

| product | reaction energy (kcal/mol) | barrier (kcal/mol) | kind |
|---|---|---|---|
| C=C1NC(=S)[C@@H]1[C@@]1(C)ONC1=O | -43 ± 1 | 28 ± 1 | addition |
| C=C(ON)C(=O)N1C(=S)C=C1C | -27 ± 1 | 32 ± 1 |  |
| C=C1ON[C@@H]1O[C@H]1C(=S)N=C1C | 0 ± 1 | 53 ± 1 | addition |

**C=NC1C=C1.SC(Cl)C#CBr**

| product | reaction energy (kcal/mol) | barrier (kcal/mol) | kind |
|---|---|---|---|
| C=N[C@@H]1C[C@@H]1C(Br)=C=C(S)Cl | -61 ± 1 | 22 ± 1 | addition |
| SC(Cl)/C=C(\Br)CN=C1C=C1 | -50 ± 1 | 34 ± 1 | addition |

**C=C(C#CSNC)NPC**

| product | reaction energy (kcal/mol) | barrier (kcal/mol) | kind |
|---|---|---|---|
| C=C(C=C=S)NPC.C=N | 2 ± 1 | 37 ± 1 |  |
| CNCC(=C=C=S)NPC | -17 ± 1 | 58 ± 1 | [1,5] shift of a group |

**CC1COBCN1O**

| product | reaction energy (kcal/mol) | barrier (kcal/mol) | kind |
|---|---|---|---|
| C=NC(C)COBO | -57 ± 1 | 30 ± 1 |  |
| CC1COBC=N1.O | -22 ± 1 | 52 ± 1 | loss of water |
| CC1C=[O+][BH2-]CN1O | 41 ± 1 | 60 ± 1 | hydrogen shift |
| CC1=NCBOC1.O | -25 ± 1 | 60 ± 1 | loss of water |
| C=C(C)N(O)CBO | 6 ± 1 | 83 ± 1 |  |